[R]C1=CC(=O)OC1=O with methanethiol: calculated barriers for 8 substituents R (electronic energies, gas phase; relative to separate molecules; lowest routes found; from a machine-learned potential, ±4 kJ/mol)

R = isopropyl: CC(C)C1=CC(=O)OC1=O.CS → CSC(=O)/C(=C\C(=O)O)C(C)C

R,barrier / kJ/mol,reaction energy / kJ/mol
cyano,158,-45
trifluoromethyl,156,-42
dihydroxyboryl,162,-27
acetyl,143,-41
propargyl,166,-31
vinyl,167,-32
isopropyl,160,-26
trifluoromethoxy,166,-35